Calculated reaction path (gas phase, no zero-point energy; ±2 kJ/mol)

C=C(COC)COCC → C=C(C)COCC.C=O (loss of formaldehyde)

23
reactant, positions in Å
C -0.67 -1.68 -0.92
C 0.37 -1.08 -0.35
C 1.50 -1.86 0.28
O 1.68 -1.57 1.65
C 0.60 -2.03 2.43
C 0.52 0.40 -0.27
O -0.58 1.05 -0.87
C -0.46 2.45 -0.81
C -1.68 3.06 -1.45
H -0.73 -2.76 -0.94
H -1.46 -1.11 -1.38
H 1.33 -2.93 0.14
H 2.45 -1.60 -0.20
H 0.85 -1.83 3.47
H 0.47 -3.11 2.30
H -0.34 -1.53 2.18
H 0.61 0.71 0.78
H 1.45 0.70 -0.77
H 0.45 2.77 -1.34
H -0.37 2.77 0.23
H -1.76 2.74 -2.49
H -2.58 2.75 -0.93
H -1.62 4.15 -1.43

23
transition state, 207 kJ/mol above the reactant
C -0.71 -1.64 -0.07
C 0.53 -1.04 -0.35
C 1.64 -1.83 -0.13
O 1.56 -1.95 1.78
C 0.37 -2.20 2.25
C 0.66 0.45 -0.25
O -0.44 1.06 -0.91
C -0.34 2.47 -0.89
C -1.57 3.04 -1.56
H -0.84 -2.68 -0.36
H -1.61 -1.03 -0.09
H 1.56 -2.90 -0.28
H 2.63 -1.42 -0.18
H -0.01 -1.50 2.99
H 0.10 -3.25 2.41
H -0.49 -1.89 1.28
H 0.67 0.76 0.80
H 1.60 0.78 -0.70
H 0.57 2.78 -1.42
H -0.25 2.83 0.14
H -1.65 2.66 -2.57
H -2.46 2.76 -1.00
H -1.50 4.13 -1.59

23
product, 21 kJ/mol relative to the reactant
C -1.38 -1.65 -0.03
C 0.04 -1.28 -0.32
C 0.95 -2.17 -0.73
O 2.59 -0.66 2.33
C 1.92 -1.66 2.34
C 0.39 0.16 -0.11
O -0.53 0.96 -0.81
C -0.31 2.34 -0.59
C -1.38 3.11 -1.33
H -1.55 -2.72 -0.18
H -2.06 -1.09 -0.67
H 0.70 -3.21 -0.86
H 1.96 -1.86 -0.96
H 0.85 -1.63 2.60
H 2.34 -2.64 2.09
H -1.65 -1.40 1.00
H 0.35 0.40 0.96
H 1.42 0.36 -0.45
H 0.69 2.62 -0.95
H -0.35 2.55 0.48
H -1.34 2.89 -2.39
H -2.36 2.83 -0.96
H -1.25 4.18 -1.19

Bond lengths, start to saddle to product (Å; atoms in order): C3–O4 1.42, 1.92, 3.79; C5–H16 1.09, 1.33, 3.82; C1–H16 3.12, 1.39, 1.09


C=NNCCN(C)C → C#N.CN(C)CCN (loss of hydrogen cyanide)

21
reactant, positions in Å
C 2.73 -0.98 1.59
N 1.63 -0.49 2.02
N 1.21 0.69 1.45
C -0.24 0.79 1.45
C -0.90 -0.17 0.47
N -0.45 0.05 -0.90
C -0.74 -1.10 -1.73
C -1.07 1.23 -1.47
H 3.30 -0.53 0.78
H 3.11 -1.87 2.08
H 1.56 0.80 0.50
H -0.59 0.57 2.46
H -0.50 1.82 1.22
H -0.61 -1.19 0.76
H -2.00 -0.11 0.55
H -0.25 -1.98 -1.31
H -0.36 -0.94 -2.73
H -1.82 -1.31 -1.79
H -2.16 1.14 -1.52
H -0.69 1.39 -2.48
H -0.83 2.12 -0.89

21
transition state, 241 kJ/mol above the reactant
C 2.92 -0.92 2.13
N 1.92 -1.19 1.36
N 1.57 0.19 0.92
C 0.20 0.57 1.29
C -0.80 -0.19 0.43
N -0.59 0.09 -0.98
C -1.12 -0.98 -1.81
C -1.20 1.36 -1.36
H 2.54 0.47 1.65
H 3.36 -1.80 2.59
H 1.67 0.26 -0.09
H 0.07 0.34 2.34
H 0.11 1.65 1.15
H -0.64 -1.26 0.60
H -1.82 0.05 0.75
H -0.63 -1.92 -1.55
H -0.93 -0.76 -2.85
H -2.21 -1.11 -1.68
H -2.29 1.34 -1.23
H -0.98 1.57 -2.41
H -0.80 2.17 -0.76

21
product, -83 kJ/mol relative to the reactant
C 2.46 -1.91 1.80
N 2.63 -3.01 2.11
N 1.60 0.93 0.85
C 0.19 1.06 1.23
C -0.60 -0.05 0.56
N -0.48 0.01 -0.89
C -0.86 -1.25 -1.49
C -1.29 1.08 -1.44
H 2.13 1.74 1.15
H 2.28 -0.88 1.50
H 1.64 0.90 -0.17
H 0.11 0.94 2.31
H -0.23 2.03 0.98
H -0.20 -1.01 0.88
H -1.65 -0.00 0.88
H -0.23 -2.05 -1.10
H -0.72 -1.20 -2.57
H -1.91 -1.51 -1.29
H -2.36 0.94 -1.22
H -1.18 1.11 -2.53
H -0.98 2.05 -1.05

Bond lengths, start to saddle to product (Å; atoms in order): C1–H9 1.09, 1.51, 3.72; N2–N3 1.38, 1.49, 4.27; N3–H9 2.51, 1.24, 1.01


CC[C@]1(S)CS[C@@H]1O → CCC(S)(C=O)CS

18
reactant, positions in Å
C 0.13 1.46 1.46
C -0.52 0.87 0.22
C 0.28 -0.21 -0.50
S 1.97 0.31 -0.91
C -0.47 -0.78 -1.72
S -0.35 -2.50 -1.09
C 0.41 -1.57 0.28
O -0.25 -1.68 1.50
H 1.05 1.97 1.21
H 0.35 0.68 2.19
H -0.54 2.18 1.93
H -1.49 0.43 0.49
H -0.73 1.65 -0.51
H 1.62 1.33 -1.70
H 0.05 -0.65 -2.66
H -1.50 -0.44 -1.80
H 1.44 -1.86 0.47
H -1.19 -1.77 1.31

18
transition state, 179 kJ/mol above the reactant
C 0.38 1.56 1.43
C -0.42 1.00 0.26
C 0.21 -0.21 -0.42
S 1.89 0.11 -1.08
C -0.67 -0.85 -1.50
S -0.35 -2.63 -1.19
C 0.38 -1.38 0.56
O -0.64 -1.75 1.26
H 1.36 1.89 1.12
H 0.50 0.80 2.21
H -0.15 2.40 1.88
H -1.41 0.69 0.59
H -0.56 1.78 -0.51
H 1.54 1.20 -1.77
H -0.37 -0.58 -2.50
H -1.73 -0.63 -1.37
H 1.38 -1.61 0.94
H -1.08 -2.37 0.25

18
product, -19 kJ/mol relative to the reactant
C 0.44 1.91 0.97
C -0.34 1.09 -0.06
C 0.11 -0.36 -0.27
S 1.71 -0.49 -1.14
C -0.95 -1.07 -1.11
S -0.52 -2.73 -1.69
C 0.29 -1.05 1.08
O -0.46 -1.89 1.51
H 1.50 1.95 0.75
H 0.32 1.52 1.97
H 0.07 2.94 0.97
H -1.39 1.06 0.25
H -0.30 1.58 -1.03
H 2.24 0.63 -0.62
H -1.14 -0.49 -2.01
H -1.88 -1.13 -0.54
H 1.18 -0.74 1.65
H -0.61 -3.33 -0.50

Changing bonds at start, saddle and product (Å; atoms numbered as listed): S6–C7 1.83, 2.27, 3.33; O8–H18 0.96, 1.26, 2.47; S6–H18 2.65, 1.63, 1.34